Computed activation energies (electronic energies, gas phase; closed-shell steps only; from a machine-learned potential)

{"reactant": "C/C(N)=C\\[C@H]([SiH3])[C@](C)(F)CN", "reactions_kcal_mol": [{"product": "C=C(CN)C([SiH3])/C=C(\\C)N.F", "barrier": 56.1, "error": 0.8, "type": "loss of hydrogen fluoride"}, {"product": "C=C(N)/C=C\\C(C)(F)CN.[SiH4]", "barrier": 71.1, "error": 0.8}, {"product": "C=C(F)CN.CC(N)/C=C\\[SiH3]", "barrier": 71.7, "error": 0.8}, {"product": "C=C([NH3+])[CH-][C@H]([SiH3])[C@](C)(F)CN", "barrier": 76.3, "error": 0.8, "type": "[1,3] hydrogen shift"}, {"product": "C.C[C@@](F)(CN)[C@@H]([SiH3])C=C=N", "barrier": 107.7, "error": 2.1, "type": "loss of methane"}, {"product": "C/C(N)=C\\[C@H]([SiH3])[C@H](C)F.C=N", "barrier": 110.1, "error": 0.8}]}